Easiest reactions found, calculated (gas phase, electronic energies; reactants and products apart; machine-learned potential, ±0.9 kcal/mol)

{
 "reactant": "CC(=O)OC(=O)CB(O)O.O=CO",
 "reactions_kcal_mol": [
  {
   "product": "CC(=O)OC(O)(CB(O)O)OC=O",
   "barrier": 16,
   "reaction_energy": -7,
   "type": "addition"
  },
  {
   "product": "CC(=O)OC(=O)CB(O)OC(O)O",
   "barrier": 40,
   "reaction_energy": 3,
   "type": "addition"
  },
  {
   "product": "CB(O)O.CC(=O)OC(=O)OC=O",
   "barrier": 87,
   "reaction_energy": 14
  }
 ]
}

* * *

{
 "reactant": "C=C/C=C/OC.CC(=O)OC(=O)CF",
 "reactions_kcal_mol": [
  {
   "product": "CO[C@H]1C=CC[C@](CF)(OC(C)=O)O1",
   "barrier": 16,
   "reaction_energy": -24,
   "type": "[4+2] cycloaddition"
  }
 ]
}